Calculated reaction energies (gas phase, no zero-point energy; products apart; closed-shell steps only; ±0.5 kcal/mol)

Reactions of C#C[SiH2][Si](C)(F)S
→ C[Si](F)(S)C=C=[SiH2]: reaction energy +17.0 kcal/mol  ([1,3] shift of a group)
→ C#C[SiH3].C[Si](F)=S: reaction energy +24.2 kcal/mol
→ C.C#C[SiH2][Si](F)=S: reaction energy +24.1 kcal/mol  (loss of methane)

Reactions of CONC(C)SC
→ C/C=N\OC.CS: reaction energy +10.2 kcal/mol  (loss of methanethiol)
→ C=CNOC.CS: reaction energy +25.4 kcal/mol  (loss of methanethiol)
→ CO.CSC(C)=N: reaction energy -26.8 kcal/mol  (loss of methanol)

Reactions of C=CC(=C)CC(C)[SiH3]
→ CC([SiH3])CC1=CCC1: reaction energy +9.3 kcal/mol  (ring closure (ring of 4))
→ C/C=C1\C[SiH2]C(C)C1: reaction energy -21.9 kcal/mol
→ C/C=C1/C[SiH2]C(C)C1: reaction energy -21.5 kcal/mol
→ C=C1C[C@@H](C)[SiH2][C@@H]1C: reaction energy -20.0 kcal/mol
→ C=C(C)[SiH3].C=C=CC: reaction energy +36.0 kcal/mol
→ C=C1C[C@@H]([SiH3])C[C@@H]1C: reaction energy -14.2 kcal/mol
→ C=C1CCC(C)([SiH3])C1: reaction energy -13.3 kcal/mol

Reactions of C#C[Si@@]1(S)N[C@H]1Br
→ C#C[Si@@]1([S-])[NH2+][C@H]1Br: reaction energy -4.6 kcal/mol  ([1,3] hydrogen shift)
→ Br.C#C[Si]1(S)C=N1: reaction energy +23.1 kcal/mol  (loss of hydrogen bromide)
→ C#C[Si](=S)NCBr: reaction energy -29.3 kcal/mol
→ C=C1S[Si@@]12N[C@H]2Br: reaction energy +6.4 kcal/mol